Easiest reactions found, calculated (gas phase, electronic energies; closed-shell steps only)

**C#CC=C=C=C**
  C#CC1=CC1=C   barrier 215 ± 1 kJ/mol, ΔE 59 ± 1 kJ/mol
  C1=CC#CCC=1   barrier 240 ± 1 kJ/mol, ΔE 200 ± 1 kJ/mol  (ring closure (ring of 6))
**[BH3-][NH+]=C=NCS(C)(=O)=O**
  [BH3-]NC1=[NH+]CS(=C)(=O)O1   barrier 251 ± 3 kJ/mol, ΔE 69 ± 3 kJ/mol
  [BH3-]NC#[N+]C=S(C)(=O)O   barrier 263 ± 3 kJ/mol, ΔE 174 ± 3 kJ/mol  ([1,3] hydrogen shift)
  [BH3-][NH2+]C#[N+]C=S(C)(=O)[O-]   barrier 321 ± 3 kJ/mol, ΔE 132 ± 3 kJ/mol  ([1,4] hydrogen shift)
  [BH3-]/[NH+]=C1\N=C[SH](C)(=O)O1   barrier 337 ± 3 kJ/mol, ΔE 172 ± 3 kJ/mol
  [BH3-]NC1=[NH+]C=S(C)(=O)O1   barrier 355 ± 3 kJ/mol, ΔE 115 ± 3 kJ/mol